Easiest reactions found, calculated (gas phase, no zero-point energy; products apart; closed-shell steps only; from a machine-learned potential)

product, barrier, reaction energy (kcal/mol)

Reactions of CC#C/C(C)=N/CON
C=NC(C)C#CC.N=O	51.9 ± 0.6	30.6 ± 2.1
CC#CC1(C)NCON1	54.5 ± 0.6	-9.3 ± 0.6
C.CC#CC1=NCON1	80.8 ± 0.6	-0.5 ± 0.6  (loss of methane)
Reactions of COC1C(=O)OC([O-])=C1CF
COC(=O)/C=C(/CF)C(=O)[O-]	22.2 ± 0.8	-5.9 ± 0.8
Reactions of C[C@@H]1C(=O)NC(=O)[C@H]1Cl
C[C@@H]1C(O)=NC(=O)[C@H]1Cl	54.2 ± 0.6	16.2 ± 0.6  ([1,3] hydrogen shift)
C[C@@H]1C(=O)N=C(O)[C@H]1Cl	55.3 ± 0.6	16.1 ± 0.6  ([1,3] hydrogen shift)
CC1=CC(=O)NC1=O.Cl	61.5 ± 0.6	12.1 ± 0.6  (loss of hydrogen chloride)
CC1C(=O)NC(O)=C1Cl	80.4 ± 0.6	21.2 ± 0.6  ([1,3] hydrogen shift)
CC(=C=O)C(Cl)C(N)=O	85.6 ± 0.6	29.9 ± 0.6
CC(C(N)=O)C(Cl)=C=O	86.6 ± 0.6	37.1 ± 0.6
CC(CCl)C(=O)N=C=O	111.1 ± 0.7	15.5 ± 0.6
CCC(Cl)C(=O)N=C=O	111.4 ± 0.6	17.7 ± 0.6